Calculated reactions, lowest barriers found (gas phase, no zero-point energy; reactants and products apart; machine-learned potential)

Reactions of CC(=O)CP.CCOC(=N)Br

| product | reaction energy (kcal/mol) | barrier (kcal/mol) | kind |
|---|---|---|---|
| CCOC(N)(Br)O/C(C)=C\P | +1.9 ± 0.8 | 38.1 ± 0.8 | addition |
| C=C(CP)OC(N)(Br)OCC | +6.4 ± 0.8 | 41.7 ± 0.8 | addition |
| Br.CC12C=[PH]1O2.CCOC=N | +22.6 ± 0.8 | 49.3 ± 0.9 | loss of hydrogen bromide |
| CCOC(C)(CP)NC(=O)Br | -22.7 ± 0.8 | 61.3 ± 0.8 |  |
| CCOC(Br)NPCC(C)=O | -18.0 ± 0.8 | 64.8 ± 0.9 | addition |


Reactions of O=C1C(=O)C1=NS

| product | reaction energy (kcal/mol) | barrier (kcal/mol) | kind |
|---|---|---|---|
| O=C1C(O)=C1N=S | +1.4 ± 2.1 | 18.2 ± 0.5 | [1,5] hydrogen shift |


Reactions of O=C1C(F)=C1F.O=C=C1BC1Cl

| product | reaction energy (kcal/mol) | barrier (kcal/mol) | kind |
|---|---|---|---|
| O=C(OC1C(F)=C1F)C1=C(Cl)B1 | -17.9 ± 0.8 | 44.0 ± 0.9 | addition |
| O=C1[C@@]2(F)C(F)=C2O[C@]12B[C@H]2Cl | +22.4 ± 0.9 | 55.4 ± 2.2 | [4+2] cycloaddition |